Isomers, calculated energies in kcal/mol (gas phase, electronic energies; best shapes found; from a machine-learned potential, ±0.5 kcal/mol)

CN1[C@H](O)CCC[C@]1(C)F < CCCC(C)(F)N(C)C=O < CNC(C)(F)CCCC=O
0.0, 2.1, 13.4

C=N[C@H]1OCO[C@@H]1C#N < C=N[C@H]1OCO[C@H]1C#N < C=NC1(C#N)COCO1 < CN1[C@H]2OCO[C@]21C#N < C=NC1OCOC1=C=N
0.0, 1.1, 1.9, 17.3, 29.9

C#CC1C=CC(C)(C)C1 < C#C/C=C/C(C)(C)C=C < CC1(C)C=CCC2=CC21 < C=C=C[C@H]1C[C@@]1(C)C=C < C=C=CC1C(=C)C1(C)C < CC1(C)[C@H]2C=C=CC[C@@H]21
0.0, 16.4, 19.8, 22.1, 31.6, 59.8

C[C@H](Br)S[Si@@H](C)N < C[SiH2]NC(C)SBr < C[SiH2]NSC(C)Br
0.0, 29.8, 34.8